Calculated reactions (gas phase, no zero-point energy; relative to the pair in contact; products in contact; closed-shell steps only)

reactant: C[O:3][CH2:2]c1cccc[cH:1]1.[Cl-:4]
product: C1=CC(=[CH2:2])[CH:1]([Cl:4])C=C1.C[O-:3]
bonds: broken C2–O3; formed C1–Cl4
reaction energy: 307 ± 3 kJ/mol
barrier: 331 ± 3 kJ/mol

reactant: C[O+:4]=[CH2:3].c1c[cH:2]cc[cH:1]1
product: C[O+:4]1[C@@H:2]2C=C[C@@H:1](C=C2)[CH2:3]1
bonds: formed C1–C3, C2–O4
reaction energy: 49 ± 2 kJ/mol
barrier: 59 ± 2 kJ/mol

reactant: [O+](=[CH2:3])[CH3:4].c1cc[cH:2][cH:1]c1
product: C1=C[CH:1]([CH2:3][O+]=[CH2:4])[CH2:2]C=C1
bonds: broken C4–H5; formed C1–C3, C2–H5
reaction energy: 75 ± 2 kJ/mol
barrier: 101 ± 2 kJ/mol

reactant: C=[O+:2][CH3:3].c1cc[cH:1]cc1
product: C1=C[CH:1]([CH3:3])C=C[CH+]1.C=[O:2]
bonds: broken O2–C3; formed C1–C3
reaction energy: 10 ± 2 kJ/mol
barrier: 213 ± 2 kJ/mol

reactant: [CH2:2]=[O+:3][CH3:4].c1cc[cH:1]cc1
product: C1=C[CH:1]([CH:2]=[O:3])C=C[CH+]1.[CH4:4]
bonds: broken C2–H5, O3–C4; formed C1–C2, C4–H5
reaction energy: 26 ± 2 kJ/mol
barrier: 297 ± 2 kJ/mol

reactant: C=C[O-:2].c1ccc(-c2ccc([NH2:1])cc2)cc1
product: C=C[OH:2].c1ccc(-c2ccc([NH-:1])cc2)cc1
bonds: broken N1–H3; formed H3–O2
reaction energy: 12 ± 5 kJ/mol
barrier: 14 ± 5 kJ/mol